Computed activation energies (gas phase, no zero-point energy; from a machine-learned potential)

**CC[C@H]1C=CC2=CC=C[C@@H]21**

| product | barrier (kJ/mol) |
|---|---|
| CCC1C=CC2=C1CC=C2 | 120 ± 2 |
| CC[C@H]1C=C[C@@H]2C=CC=C21 | 124 ± 2 |
| CCC1=CC=C2CC=CC12 | 298 ± 2 |
| CC[C@H]1C=CC2=C[C@@H]1C=C2 | 308 ± 2 |
| CCC1CC=C2C=CC=C21 | 342 ± 2 |
| CCC1=CC=C2C=CCC21 | 350 ± 9 |